Calculated reactions, lowest barriers found (gas phase, no zero-point energy; products apart; closed-shell steps only)

reactant: CC/C=C(\C=N)C(=O)CCl
product: C/C=C\C(=C/N)C(=O)CCl
barrier: 29.7 ± 0.7 kcal/mol
reaction energy: -5.0 ± 0.7 kcal/mol

reactant: CC/C=C(\C=N)C(=O)CCl
product: N=C/C(=C(/O)CCl)C1CC1
barrier: 53.3 ± 0.7 kcal/mol
reaction energy: 13.5 ± 0.7 kcal/mol

reactant: CC/C=C(\C=N)C(=O)CCl
product: CC1CC(C(=O)CCl)=CN1
barrier: 55.6 ± 0.7 kcal/mol
reaction energy: -16.1 ± 0.7 kcal/mol

reactant: CC/C=C(\C=N)C(=O)CCl
product: CC/C=C(C=N)/C(O)=C\Cl
barrier: 65.7 ± 0.7 kcal/mol
reaction energy: 7.7 ± 0.7 kcal/mol

reactant: CC/C=C(\C=N)C(=O)CCl
product: C=C/C(=C\NC)C(=O)CCl
barrier: 71.2 ± 0.7 kcal/mol
reaction energy: 4.0 ± 0.7 kcal/mol


reactant: O=C1[C@@H]2CON(S)[C@H]1N2
product: O=C1[C@H](CO)N[C@@H]1N=S
barrier: 40.4 ± 0.6 kcal/mol
reaction energy: -19.5 ± 2.1 kcal/mol

reactant: O=C1[C@@H]2CON(S)[C@H]1N2
product: [O-]C1=C[NH2+]C1CON=S
barrier: 41.5 ± 0.6 kcal/mol
reaction energy: 29.0 ± 0.6 kcal/mol

reactant: O=C1[C@@H]2CON(S)[C@H]1N2
product: N=CCON(S)C=C=O
barrier: 53.1 ± 2.1 kcal/mol
reaction energy: 13.5 ± 0.7 kcal/mol


reactant: N#CN1C=C2O[C@@H]2[C@@H]1N
product: N#C[N+]1=CC([O-])=CC1N
barrier: 8.2 ± 0.7 kcal/mol
reaction energy: -43.1 ± 2.1 kcal/mol

reactant: N#CN1C=C2O[C@@H]2[C@@H]1N
product: N#C[N-]/C=C1/OC1C=[NH2+]
barrier: 10.0 ± 0.7 kcal/mol
reaction energy: 3.3 ± 0.6 kcal/mol


reactant: C1CC2=C(OC2)S1
product: C=C1CCSC1=O
barrier: 20.3 ± 0.5 kcal/mol
reaction energy: -52.3 ± 0.5 kcal/mol

reactant: C1CC2=C(OC2)S1
product: S=C1OCC12CC2
barrier: 43.2 ± 2.1 kcal/mol
reaction energy: -13.8 ± 0.5 kcal/mol


reactant: CCC(O)(COC)N(C)C
product: CCC(=O)COC.CNC
barrier: 41.6 ± 0.7 kcal/mol
reaction energy: 11.0 ± 0.7 kcal/mol

reactant: CCC(O)(COC)N(C)C
product: CC.COCC(=O)N(C)C
barrier: 79.8 ± 0.7 kcal/mol
reaction energy: -2.9 ± 0.7 kcal/mol

reactant: CCC(O)(COC)N(C)C
product: COCCC(C)(O)N(C)C
barrier: 111.9 ± 0.7 kcal/mol
reaction energy: -2.5 ± 0.7 kcal/mol

reactant: CCC(O)(COC)N(C)C
product: COC[C@@H](O)[C@H](C)N(C)C
barrier: 126.8 ± 0.7 kcal/mol
reaction energy: 3.6 ± 0.7 kcal/mol


reactant: CN(C)CCC1CO1
product: C[N+]1(C)CCC([O-])C1
barrier: 54.7 ± 0.6 kcal/mol
reaction energy: 14.0 ± 0.6 kcal/mol

reactant: CN(C)CCC1CO1
product: CN(C)CCCC=O
barrier: 61.8 ± 2.1 kcal/mol
reaction energy: -22.7 ± 0.6 kcal/mol

reactant: CN(C)CCC1CO1
product: CN(C)C/C=C/CO
barrier: 61.9 ± 0.6 kcal/mol
reaction energy: -10.5 ± 0.6 kcal/mol

reactant: CN(C)CCC1CO1
product: CC(=O)CCN(C)C
barrier: 62.3 ± 2.1 kcal/mol
reaction energy: -28.7 ± 0.6 kcal/mol

reactant: CN(C)CCC1CO1
product: C=CC1CO1.CNC
barrier: 63.5 ± 0.6 kcal/mol
reaction energy: 20.6 ± 0.6 kcal/mol